Computed reactions, easiest found (electronic energies, gas phase; products apart; machine-learned potential)

Start: C=C(COC)[SiH2]O

| product | reaction energy (kJ/mol) | barrier (kJ/mol) |
|---|---|---|
| C=C(C)[SiH2]O.C=O | +42 ± 2 | 199 ± 2 |
| COCC1(C)O[SiH2]1 | +123 ± 2 | 296 ± 2 |
| CO/C=C/C[SiH2]O | -12 ± 2 | 307 ± 2 |
| COC[C@H]1C[Si@H]1O | +39 ± 2 | 315 ± 9 |
| C=C(CO)[SiH2]OC | +20 ± 2 | 353 ± 2 |
| C.C=C(C=O)[SiH2]O | -19 ± 2 | 385 ± 9 |